Calculated reactions, lowest barriers found (gas phase, no zero-point energy; products apart; closed-shell steps only)

**O=C=C=C(O)P**
  O=C=CC(=O)P   barrier 33 ± 1 kcal/mol, reaction energy -18 ± 1 kcal/mol  ([1,3] hydrogen shift)
  O=C=CC(O)=P   barrier 42 ± 1 kcal/mol, reaction energy -12 ± 1 kcal/mol  ([1,3] hydrogen shift)
  O=C=C=C=O.P   barrier 52 ± 1 kcal/mol, reaction energy -4 ± 1 kcal/mol
  O=C=C1PC1O   barrier 58 ± 2 kcal/mol, reaction energy +3 ± 1 kcal/mol
  OC#CC(O)=P   barrier 60 ± 1 kcal/mol, reaction energy +23 ± 1 kcal/mol  ([1,5] hydrogen shift)
  O.O=C=C=C=P   barrier 63 ± 1 kcal/mol, reaction energy +18 ± 1 kcal/mol  (loss of water)
**C#C/C=C1/CNCN=N1**
  C#CCC1=NN=CNC1   barrier 57 ± 1 kcal/mol, reaction energy -16 ± 1 kcal/mol  ([1,5] hydrogen shift)
  C#CC=C=NN=C.C=N   barrier 63 ± 1 kcal/mol, reaction energy +42 ± 1 kcal/mol  (retro-[4+2] cycloaddition)
  C#CCC12CN1CN=N2   barrier 71 ± 1 kcal/mol, reaction energy +4 ± 1 kcal/mol
**CN1C=CC(O)(S)C(=O)N1**
  Cn1ccc(=O)c(=O)[nH]1.S   barrier 34 ± 1 kcal/mol, reaction energy +8 ± 1 kcal/mol  (loss of hydrogen sulfide)
  Cn1ccc(=S)c(=O)[nH]1.O   barrier 37 ± 1 kcal/mol, reaction energy +5 ± 1 kcal/mol  (loss of water)
  C/N=C/C=C(/O)S.N=C=O   barrier 51 ± 1 kcal/mol, reaction energy -1 ± 1 kcal/mol  (retro-[4+2] cycloaddition)
  CN/C=C\C(O)=S.N=C=O   barrier 51 ± 1 kcal/mol, reaction energy -22 ± 1 kcal/mol  (loss of isocyanic acid)
  C/N=C\C=C(\O)S.N=C=O   barrier 68 ± 1 kcal/mol, reaction energy +2 ± 1 kcal/mol  (retro-[4+2] cycloaddition)
**C#CC(OC)OCN**
  C=C=COC.NC=O   barrier 45 ± 1 kcal/mol, reaction energy -9 ± 1 kcal/mol
  C=C=COCN.C=O   barrier 48 ± 1 kcal/mol, reaction energy +14 ± 1 kcal/mol  (loss of formaldehyde)
  C#CC(O)OC.C=N   barrier 54 ± 1 kcal/mol, reaction energy +17 ± 1 kcal/mol
  COC1C=CNCO1   barrier 83 ± 2 kcal/mol, reaction energy -35 ± 1 kcal/mol
**CCC(Cl)(CC)CCO**
  CCC(=CCO)CC.Cl   barrier 46 ± 1 kcal/mol, reaction energy +20 ± 1 kcal/mol  (loss of hydrogen chloride)
  C/C=C(/CC)CCO.Cl   barrier 48 ± 1 kcal/mol, reaction energy +19 ± 1 kcal/mol  (loss of hydrogen chloride)
  C/C=C(\CC)CCO.Cl   barrier 49 ± 1 kcal/mol, reaction energy +17 ± 1 kcal/mol  (loss of hydrogen chloride)
  CC[C@@H](CCO)[C@@H](C)Cl   barrier 59 ± 1 kcal/mol, reaction energy +1 ± 1 kcal/mol
  C=CC(Cl)(CC)CC.O   barrier 69 ± 1 kcal/mol, reaction energy +12 ± 1 kcal/mol  (loss of water)
**COC[Br+]C[Si](C)(C)C**
  CC[Si](C)(C)[Br+]COC   barrier 26 ± 1 kcal/mol, reaction energy -27 ± 1 kcal/mol